Isomers, calculated energies in kcal/mol (electronic energies, gas phase; best shapes found)

CC1=CCC(=O)S1  0.0
C/C(S)=C/C=C=O  28.5 ± 0.5
CC(=S)CC=C=O  30.7 ± 0.5
CC(=S)/C=C\C=O  30.7 ± 0.5
C=C=CCC(O)=S  39.5 ± 0.5
C=C1S[C@@]2(O)C[C@@H]12  50.5 ± 0.5

CP1CC(C)(C)C(=S)CO1  0.0
CP1CC(C)(C)C(=S)C1O  5.3 ± 0.7
CPCC(C)(C)C(=S)C=O  21.6 ± 0.7

CC1(C)CO[C@@](C)(F)[C@H]1SN  0.0
C/C(F)=C(\SN)C(C)(C)CO  19.1 ± 0.8
CC(F)C(=S=N)C(C)(C)CO  39.2 ± 0.8

C=C(OC)C(O)OCC  0.0
CCO[C@@H]1O[C@@]1(C)OC  8.2 ± 0.4
CCO/C=C(/CO)OC  10.0 ± 0.4

CC1COC=CC1=S  0.0
CC1=C(S)C=COC1  8.9 ± 0.6
C=C(C)C(=S)CC=O  9.6 ± 0.6
CC1COC=C=C1S  48.0 ± 0.6
CC1C=[O+]CC=C1[S-]  49.8 ± 0.6

CC1(Br)SNC(F)=C1S  0.0
C[C@@]1(Br)SN[C@H](F)C1=S  0.8 ± 0.6
CC1=C([S-])C(F)N[S+]1Br  10.0 ± 0.6
C[C@@]1(Br)SN2[C@H](F)[C@@]21S  33.7 ± 0.6

O=C=NC(=O)CO  0.0
N=C1OCC(=O)O1  2.7 ± 0.5
N#COC(=O)CO  25.6 ± 0.5

N=C/C(=C\N)CO  0.0
NC1=C(CO)C1N  41.0 ± 0.5
N[C@@H]1[C@@H](N)C12CO2  47.8 ± 0.5

C[C@@H]1O[C@H](N)C(=O)C1(C)C  0.0
CC(N)C(C)(C)C(=O)C=O  9.4 ± 0.7
CC1OC(N)=C(O)C1(C)C  9.8 ± 0.7
CC(O)C(C)(C)C(=O)C=N  11.9 ± 0.7
C=CC(C)(C)C(=O)C(N)O  13.0 ± 0.7
C[C@@H]1O[C@@H]2N[C@]2(O)C1(C)C  25.6 ± 0.7
CC(OC=N)C(C)(C)[C]O  63.9 ± 0.7

C=C(N)BC  0.0
CBC(C)=N  2.4 ± 0.4
C=[BH-]C(C)=[NH2+]  13.4 ± 0.4
CB1CC1N  19.7 ± 0.3
[CH-]=C([NH3+])BC  61.5 ± 0.3